Loss of ethylene, calculated reaction energy and barrier (gas phase, no zero-point energy; products apart; closed-shell steps only)

(reaction energy, barrier; kcal/mol)
CC#CP(CC)CCC → C=C.CC=C=PCCC: +31.3 ± 0.6, 54.0 ± 0.6
CCC(/C=C/O)CO → C=C.OC/C=C\CO: +31.0 ± 0.3, 66.2 ± 0.4
C=CN(CC)C(=S)Cl → C/C=N\C(=S)Cl.C=C: +27.3 ± 0.6, 66.9 ± 0.6
CCCC([SiH2]C=O)SCC → C=C.CCCC(S)[SiH2]C=O: +24.7 ± 0.7, 72.3 ± 0.8
CC[C@H](C)C#C[C@@H](O)CN → C=C.CC=C=CC(O)CN: +27.5 ± 0.7, 60.0 ± 0.7
C/C=C(\C)C(C=N)CC → C=C.CC/C(C)=C/C=N: +23.1 ± 0.6, 57.1 ± 0.6